Calculated barriers (gas phase, electronic energies; closed-shell steps only; ±0.8 kcal/mol)

Start: COC(=O)/C=C/[S+](C)OC(C)(C)C
1. C=[S+]/C=C/C(=O)OC.CC(C)(C)O; barrier 60.3 kcal/mol

---

Start: C=C(S)C1=C(C)[C@@H](S)[C@H]1[SiH2]C
1. C=C(S)C(=C/[SiH2]C)/C(C)=C/S; barrier 27.8 kcal/mol  (ring opening)
2. C[SiH2][C@H]1/C(=C(/C)S)[C@@]2(C)S[C@@H]12; barrier 53.0 kcal/mol
3. C=C(S)/C(C[SiH2]C)=C(\C)C=S; barrier 63.3 kcal/mol
4. C[SiH2]C1C(S)=C(C)/C1=C(/C)S; barrier 77.0 kcal/mol  ([1,5] hydrogen shift)